Loss of ketene, calculated barrier and reaction energy (gas phase, no zero-point energy; products apart; closed-shell steps only; from a machine-learned potential, ±0.6 kcal/mol)

barrier, reaction energy in kcal/mol
CC(=O)CCOC(=S)Cc1ccncc1 | C=C=O.CCOC(=S)Cc1ccncc1 | 100 | 27
CCC(C)(C=N)C(C)=O | C=C=O.CC/C(C)=C/N | 69 | 29
CC(=O)C(=S)C1=CCC1 | C=C=O.S=C=C1CCC1 | 80 | 34
CC(=O)CCOC(=S)CC1CC1 | C=C=O.CCOC(=S)CC1CC1 | 93 | 28
CC(=O)CC(=S)OCS | C=C(S)OCS.C=C=O | 64 | 44
CCC(C)(C=N)C(C)=O | C=C=O.CCC(C)C=N | 90 | 28
C=CC(C)(C)C(C)=O | C=C=O.CC=C(C)C | 69 | 25
CC(=O)NCOC(=S)CC=O | C=C=O.NCOC(=S)CC=O | 81 | 39
C#COP(C)C(C)C | C=C=O.CP=C(C)C | 37 | 2
CC(=O)CC(=S)OCCN | C=C(S)OCCN.C=C=O | 65 | 44
CC(=O)OCC(=S)OCC1CC1 | C=C=O.OCC(=S)OCC1CC1 | 78 | 38
C#COP(C)C(C)C | C=C=O.C=PC(C)C | 36 | 7